Hydrogen transfer between molecules, calculated reaction energy and barrier (gas phase, no zero-point energy; relative to separate molecules; products in contact; machine-learned potential)

(reaction energy, barrier; kcal/mol)
N/C(O)=C\P.O=C=C1CNN1 → O=CC1=[NH+]NC1.[NH-]/C(O)=C\P: +18.9 ± 2.2, 39.5 ± 2.1
CCC1CN1.OC1(S)NO1 → CCC1C[NH2+]1.OC1(S)[N-]O1: +22.4 ± 0.7, 23.6 ± 0.7
SCC1(Br)CC1.[C]1C=NC=C=N1 → C1=CN=CC=[N+]=1.[S-]CC1(Br)CC1: -21.3 ± 2.2, 8.1 ± 2.2
C=C1C=CNO1.OPCCS → Cc1cc[nH+]o1.O[P-]CCS: +22.6 ± 2.1, 33.6 ± 2.2
SCC1(Br)CC1.[C]1C=NC=C=N1 → [S-]CC1(Br)CC1.c1cncc[n+]#1: -21.1 ± 2.2, 10.0 ± 2.2